Computed reactions, easiest found (electronic energies, gas phase; relative to separate molecules; products apart, ions in contact)

Start: CN=C=CC=O.CPNC#CN

| product | barrier (kcal/mol) | reaction energy (kcal/mol) |
|---|---|---|
| CN=C=CC(O)C(=C=N)NPC | 22.7 ± 0.8 | -16.6 ± 0.8 |
| C/N=C1/C(C=O)C(N)=[C-][NH+]1PC | 31.7 ± 0.8 | -1.6 ± 0.8 |
| C/N=C/C(C=O)C(N)=C=NPC | 33.6 ± 0.8 | -36.5 ± 0.8 |

Start: C=C=CCC=C=NC(C)N

| product | barrier (kcal/mol) | reaction energy (kcal/mol) |
|---|---|---|
| C=C=CCCC#N.CC=N | 26.2 ± 0.7 | -9.1 ± 0.7 |
| C=C=CCCC#N.C=CN | 31.7 ± 0.7 | -6.1 ± 0.7 |
| C#C[C@@H]1C[C@@H]1/C=N/[C@H](C)N | 51.9 ± 0.7 | -1.8 ± 0.7 |

Start: C=C(N)C#CCl.CC(=O)SN=O

| product | barrier (kcal/mol) | reaction energy (kcal/mol) |
|---|---|---|
| CC(=O)SCC(=[NH2+])C#CCl.[N-]=O | 21.1 ± 2.2 | 2.0 ± 2.2 |
| CC1(SN=O)CC(N)=C=C(Cl)O1 | 23.5 ± 0.9 | -11.3 ± 0.8 |
| C=C(N)/C(N=O)=C(\Cl)OC(C)=S | 29.7 ± 0.9 | -27.0 ± 0.8 |
| CC1(SN=O)OCC(N)=C=C1Cl | 34.0 ± 0.9 | -5.8 ± 0.8 |
| CC(N)=C=C(Cl)CC(=O)SN=O | 49.5 ± 0.9 | -30.9 ± 0.9 |

Start: C[C@@H]1C(=O)[C@@H]1C(C)(C)N

| product | barrier (kcal/mol) | reaction energy (kcal/mol) |
|---|---|---|
| C/C=C\C(C)(C)N.[C-]#[O+] | 36.5 ± 0.7 | -15.0 ± 0.6 |
| CC(C)=N.CC1C=C1O | 47.2 ± 0.6 | 39.0 ± 0.6 |
| C=C(C)N.CC1C=C1O | 60.0 ± 0.6 | 42.8 ± 0.6 |
| C/C(C=O)=C\C(C)(C)N | 72.3 ± 0.6 | -21.8 ± 0.6 |
| C/C=C(/C=O)C(C)(C)N | 72.8 ± 0.7 | -19.0 ± 0.6 |
| CC1C(O)=C1C(C)(C)N | 88.2 ± 0.6 | 19.2 ± 0.6 |

Start: CC(S)OS(C)(=O)=O

| product | barrier (kcal/mol) | reaction energy (kcal/mol) |
|---|---|---|
| CC=S.CS(=O)(=O)O | 26.1 ± 0.6 | 14.9 ± 0.6 |
| C=CS.CS(=O)(=O)O | 37.0 ± 0.6 | 17.6 ± 0.6 |
| C=S(=O)(O)OC(C)S | 69.7 ± 0.6 | 48.9 ± 0.6 |

Start: C=C([SiH3])/C(=C/CO)S[SiH2]N

| product | barrier (kcal/mol) | reaction energy (kcal/mol) |
|---|---|---|
| CC([SiH3])=C=CCO.N[SiH]=S | 46.7 ± 0.7 | 16.4 ± 0.7 |
| C/C([SiH3])=C1/S[SiH2]NC1CO | 52.9 ± 0.7 | -9.8 ± 0.7 |
| C=C=C(S[SiH2]N)C(=C)[SiH3].O | 77.3 ± 0.7 | 21.4 ± 0.7 |

Start: C[C@@H]1[C@@H](N)[C@@]1(C)C=O

| product | barrier (kcal/mol) | reaction energy (kcal/mol) |
|---|---|---|
| CC(=C=O)C(C)CN | 42.8 ± 0.6 | -0.1 ± 0.6 |
| C[C@@H]1[C@H]2N[C@H](O)[C@@]12C | 53.5 ± 0.6 | 17.9 ± 0.6 |
| C=C(C=O)C(C)CN | 56.0 ± 0.6 | -3.7 ± 0.6 |
| C/C(=C\N)C(C)C=O | 59.3 ± 0.6 | -6.5 ± 0.6 |

Start: N=C1CCC(S)C(=O)O1

| product | barrier (kcal/mol) | reaction energy (kcal/mol) |
|---|---|---|
| N=C1CC[C@@H]2S[C@]2(O)O1 | 34.2 ± 0.6 | 19.4 ± 0.6 |
| N[C@@]12CC[C@@H](S1)C(=O)O2 | 42.5 ± 0.7 | -5.8 ± 0.6 |
| N#CCCC(S)C(=O)O | 46.8 ± 0.6 | -6.3 ± 0.6 |
| N=C=CCC(S)C(=O)O | 61.6 ± 0.6 | 21.0 ± 0.6 |
| NC(=O)CCC(S)=C=O | 66.5 ± 0.6 | 8.7 ± 0.6 |
| N=C(O)CCC(S)=C=O | 67.5 ± 0.6 | 20.6 ± 0.6 |
| NC1=CCC(S)C(=O)O1 | 69.5 ± 0.6 | 5.7 ± 0.6 |